C#CCC(C)=O with 6 partners: lowest computed barriers found (gas phase, electronic energies; reactants and products apart; closed-shell steps only)

barrier and reaction energy in kJ/mol
formonitrile oxide → CC(=O)Cc1cnoc1   65 ± 3   -328 ± 3
trimethylphosphine → C=C(C=P(C)(C)C)C(C)=O   270 ± 9   -80 ± 3
vinyl alcohol → C#CCC(C)(O)CC=O   73 ± 2   -89 ± 2
hydrogen fluoride → C#CCC(C)(O)F   137 ± 2   -43 ± 2
ethanol → C#CCC(C)(O)OCC   159 ± 2   -52 ± 2
hydrazine → C#C/C=C(\C)O.NN   100 ± 2   +22 ± 2